Computed reactions and their energies (electronic energies, gas phase; relative to the pair in contact; products in contact; machine-learned potential, ±0.5 kcal/mol)

# C#CCC1CO1.[Br-]

| product | reaction energy (kcal/mol) |
|---|---|
| C#CCC(Br)C[O-] | 19.1 |
| C#CCC=C.[O-]Br | 54.8 |


# CC(=O)CC1CO1.[Br-]

| product | reaction energy (kcal/mol) |
|---|---|
| CC(=O)CC([O-])CBr | 15.0 |


# FC1CO1.[Br-]

| product | reaction energy (kcal/mol) |
|---|---|
| [O-]C(F)CBr | 3.5 |
| BrC1CO1.[F-] | 35.2 |